[R]C=CC=C with hydrogen chloride (addition): calculated barriers against R (gas phase, electronic energies; relative to separate molecules; lowest routes found; machine-learned potential, ±0.6 kcal/mol)

R = allyl: C=C/C=C/CC=C.Cl → C=CCCC(Cl)C=C

barrier, reaction energy (kcal/mol)
- dimethylphosphino  36.1  -13.3
- allyl  37.0  -15.3
- chloromethyl  40.1  -15.8
- methoxycarbonyl  40.6  -12.4
- acetamido  44.0  -12.5